Calculated reactions (gas phase, electronic energies; closed-shell steps only; ±2 kcal/mol)

C[C@H]1[C@@H]2C[C@@H]2C[C@@H]1C
→ CC1=CC[C@H](C)[C@H]1C: activation energy 64.7 kcal/mol
→ C=C1CC[C@H](C)[C@H]1C: activation energy 64.8 kcal/mol